Calculated reaction path (gas phase, no zero-point energy; machine-learned potential, ±0.03 eV)

COc1ccc(/C=C\O)cc1 → C=O.O/C=C\c1ccccc1 (loss of formaldehyde)

Start (Å)
C 0.681 0.209 -2.545
C 1.828 0.589 -3.118
O 2.931 0.985 -2.414
C 0.336 0.109 -1.129
C 1.193 0.477 -0.078
C 0.797 0.344 1.240
C -0.466 -0.161 1.557
O -0.756 -0.251 2.883
C -2.030 -0.759 3.221
C -1.332 -0.531 0.534
C -0.923 -0.390 -0.789
H -0.097 -0.073 -3.244
H 1.925 0.601 -4.195
H 3.645 1.160 -3.028
H 2.173 0.867 -0.299
H 1.456 0.625 2.049
H -2.081 -0.751 4.304
H -2.157 -1.781 2.858
H -2.825 -0.131 2.814
H -2.314 -0.927 0.744
H -1.604 -0.682 -1.578

Saddle point (Å), 4.69 eV above the start
C 0.722 0.148 -2.475
C 1.966 0.382 -2.906
O 3.037 0.536 -2.065
C 0.219 0.020 -1.113
C 1.032 0.022 0.034
C 0.507 -0.096 1.309
C -0.888 -0.162 1.441
O -1.508 0.995 2.700
C -1.621 -0.282 3.112
C -1.739 -0.253 0.331
C -1.162 -0.132 -0.921
H -0.015 0.053 -3.263
H 2.179 0.458 -3.964
H 3.812 0.742 -2.589
H 2.101 0.115 -0.071
H 1.139 -0.081 2.182
H -0.971 -0.614 3.935
H -1.176 -1.098 2.268
H -2.631 -0.716 3.168
H -2.806 -0.352 0.459
H -1.814 -0.157 -1.785

Product (Å), 0.40 eV from the start
C 0.321 0.524 -2.019
C 1.463 1.168 -2.288
O 2.554 1.146 -1.469
C -0.026 -0.304 -0.864
C 0.881 -0.663 0.145
C 0.467 -1.445 1.216
C -0.848 -1.887 1.311
O -1.275 1.759 3.259
C -0.689 1.532 2.230
C -1.755 -1.545 0.312
C -1.345 -0.765 -0.760
H -0.453 0.649 -2.763
H 1.563 1.751 -3.192
H 3.249 1.673 -1.862
H 1.904 -0.329 0.088
H 1.179 -1.710 1.986
H 0.390 1.722 2.127
H -1.162 -2.489 2.151
H -1.199 1.125 1.345
H -2.780 -1.882 0.371
H -2.056 -0.501 -1.533

Bond lengths, start to saddle to product (Å; atoms in order): C7-O8 1.36, 1.82, 4.16; C9-H18 1.09, 1.25, 4.05; C7-H18 2.68, 1.28, 1.08


CP(C)/C=C/O.[N-]=[N+]=[N-] → CP(C)/C=C/O[NH-].N#N

Start (Å)
C -0.459 -0.272 -0.241
C 0.627 0.160 -0.918
O 0.738 0.126 -2.235
P -0.506 -0.189 1.537
C -2.169 0.566 1.808
C -0.976 -1.923 1.959
H -1.297 -0.679 -0.802
H 1.486 0.567 -0.387
H 1.663 0.477 -2.478
H -2.938 0.058 1.219
H -2.140 1.615 1.514
H -2.436 0.510 2.864
H -1.828 -2.261 1.363
H -0.130 -2.580 1.762
H -1.233 -1.995 3.017
N 3.170 0.977 -2.599
N 3.579 1.851 -3.300
N 4.008 2.700 -3.978

Saddle point (Å), 2.49 eV above the start
C -0.367 -0.559 -0.210
C 0.552 0.029 -1.053
O 0.538 -0.003 -2.328
P -0.245 -0.351 1.538
C -1.856 0.461 1.968
C -0.712 -2.031 2.158
H -1.208 -1.094 -0.648
H 1.375 0.583 -0.580
H 1.315 1.256 -3.856
H -2.697 -0.059 1.500
H -1.838 1.488 1.604
H -2.005 0.477 3.051
H -1.617 -2.393 1.662
H 0.098 -2.731 1.954
H -0.890 -2.007 3.236
N 1.880 1.266 -3.006
N 2.966 2.377 -3.556
N 3.869 2.999 -3.333

Product (Å), 1.33 eV from the start
C -0.483 -0.289 -0.104
C 0.443 0.289 -0.925
O 0.387 0.252 -2.219
P -0.336 -0.130 1.652
C -2.018 0.484 2.126
C -0.596 -1.870 2.220
H -1.317 -0.830 -0.545
H 1.302 0.822 -0.523
H 1.221 1.211 -3.676
H -2.803 -0.102 1.640
H -2.118 1.522 1.817
H -2.154 0.427 3.209
H -1.468 -2.320 1.740
H 0.283 -2.463 1.968
H -0.734 -1.899 3.303
N 1.660 0.797 -2.847
N 3.649 1.795 -4.815
N 4.241 2.010 -3.916

Changing bonds at start, saddle and product (Å; atoms numbered as listed): O3-H9 1.02, 2.13, 1.93; N16-N17 1.19, 1.65, 2.97; O3-N16 2.60, 1.97, 1.52; H9-N16 1.59, 1.02, 1.03


C#CC(=C=C)NC(=C)O → C#C/C(C=C)=[NH+]/C(=C)[O-] ([1,5] hydrogen shift)

Start (Å)
C 1.699 -1.026 2.889
C 1.182 -0.581 1.895
C 0.550 -0.109 0.702
C 1.073 0.872 -0.008
C 1.534 1.896 -0.670
N -0.670 -0.766 0.369
C -1.384 -0.326 -0.757
C -1.590 -1.049 -1.857
O -1.904 0.922 -0.620
H 2.161 -1.400 3.770
H 1.194 2.901 -0.457
H 2.269 1.768 -1.455
H -0.587 -1.770 0.415
H -2.262 -0.694 -2.621
H -1.083 -1.991 -1.986
H -1.951 1.113 0.322

Saddle point (Å), 0.83 eV above the start
C 1.964 -0.982 2.403
C 1.245 -0.553 1.535
C 0.450 -0.012 0.478
C 0.367 1.361 0.195
C 1.374 2.241 0.151
N -0.339 -0.862 -0.182
C -1.427 -0.469 -1.030
C -2.044 -1.452 -1.714
O -1.744 0.791 -1.000
H 2.593 -1.357 3.173
H 1.181 3.299 0.031
H 2.417 1.939 0.180
H -0.300 -1.839 0.065
H -2.873 -1.215 -2.358
H -1.744 -2.480 -1.587
H -0.889 1.351 -0.407

Product (Å), -0.23 eV from the start
C 2.293 -1.072 1.710
C 1.432 -0.543 1.051
C 0.404 0.072 0.275
C 0.349 1.510 0.140
C 1.269 2.300 0.720
N -0.460 -0.757 -0.288
C -1.610 -0.460 -1.123
C -2.213 -1.654 -1.503
O -1.891 0.713 -1.378
H 3.052 -1.536 2.291
H 1.212 3.372 0.606
H 2.082 1.895 1.307
H -0.306 -1.740 -0.114
H -3.087 -1.624 -2.131
H -1.830 -2.611 -1.180
H -0.469 1.893 -0.450

Changing bonds at start, saddle and product (Å; atoms numbered as listed): O9-H16 0.96, 1.18, 2.07; C4-H16 3.05, 1.39, 1.08